Calculated barriers (gas phase, no zero-point energy; relative to separate molecules; closed-shell steps only; from a machine-learned potential)

**CC(NC#N)ON**
  C=CON.N=C=N   barrier 213 ± 2 kJ/mol
  C/C=N/C#N.NO   barrier 270 ± 2 kJ/mol

**C[C@]12B[C@H]1N2O**
  CC1(BO)C=N1   barrier 27 ± 2 kJ/mol
  CC1(O)BC=N1   barrier 98 ± 2 kJ/mol
  CC1=[N+]2[BH-]1C2O   barrier 102 ± 2 kJ/mol
  B=C/C(C)=N\O   barrier 108 ± 2 kJ/mol

**COC(C)(F)CN=O**
  C=C(F)OC.C=NO   barrier 213 ± 2 kJ/mol
  C/C(F)=C\N=O.CO   barrier 252 ± 2 kJ/mol
  COC(C)(F)/C=N/O   barrier 270 ± 2 kJ/mol
  COC(C)(F)/C=N\O   barrier 289 ± 2 kJ/mol
  CC(=O)CN=O.CF   barrier 336 ± 2 kJ/mol

**C=C1SC1N.CN/C(C)=C/P**
  CN[C@](C)(C=P)C[C@@H]1S[C@H]1N   barrier 125 ± 3 kJ/mol

**ClC1CP1.N=CC/C=C\O**
  N=CCC[C@H](O)P1C[C@H]1Cl   barrier 165 ± 3 kJ/mol
  N=CCC[C@H](O)P1C[C@@H]1Cl   barrier 174 ± 3 kJ/mol
  N=CC[C@H](CO)P1C[C@@H]1Cl   barrier 212 ± 3 kJ/mol
  O/C=C\CCNP1CC1Cl   barrier 233 ± 3 kJ/mol

**CC#CSCC**
  C=C.CC=C=S   barrier 184 ± 2 kJ/mol
  CCC(C)=C=S   barrier 256 ± 2 kJ/mol
  C=C[C]SCC   barrier 310 ± 2 kJ/mol

**C=C1NNC1O.FC1C=NNC1**
  O[C@H]1NN=C1C[C@H]1NNC[C@H]1F   barrier 81 ± 4 kJ/mol
  C[C@]1([C@H]2N=NC[C@H]2F)NN[C@H]1O   barrier 134 ± 4 kJ/mol
  OC1=C(C[C@H]2NNC[C@@H]2F)NN1   barrier 169 ± 4 kJ/mol

**CC1OC(=O)NOC1=N**
  CC1OC(O)=NOC1=N   barrier 222 ± 3 kJ/mol
  CC(C#N)OC(=O)NO   barrier 275 ± 3 kJ/mol
  C=CC(=N)ONC(=O)O   barrier 306 ± 3 kJ/mol
  CC(O)C(=N)ON=C=O   barrier 337 ± 3 kJ/mol
  CC(=C=N)OC(=O)NO   barrier 346 ± 3 kJ/mol
  CC(=O)C(=N)ONC=O   barrier 366 ± 3 kJ/mol